Computed reactions, easiest found (electronic energies, gas phase; closed-shell steps only)

reaction, barrier, reaction energy (kJ/mol)
O=C1CN2CC2O1 >> CC1=NCC(=O)O1  235 ± 9  -134 ± 2
O=C1CN2CC2O1 >> CC1N=CC(=O)O1  254 ± 2  -109 ± 2
O=C1CN2CC2O1 >> O=C(O)CN1C=C1  313 ± 2  206 ± 2
O=C1CN2CC2O1 >> C=C(O)OC1C=N1  353 ± 2  171 ± 2
O=C1CN2CC2O1 >> OC1=CN2CC2O1  357 ± 2  112 ± 2